Calculated barriers (gas phase, electronic energies; relative to separate molecules)

CC/C(N)=C(\S)OC

| product | barrier (kcal/mol) |
|---|---|
| CCC(N)=C=S.CO | 42 ± 1 |

O[C@@H](S)[C@@H]1CC=N1

| product | barrier (kcal/mol) |
|---|---|
| C=C/N=C/C(O)S | 38 ± 1 |
| O.S=CC1CC=N1 | 44 ± 1 |
| C1=NCC1.OC=S | 48 ± 1 |
| O=CC1CC=N1.S | 51 ± 1 |
| C1=NCC1.O=CS | 57 ± 1 |
| O/C=C1/CC=N1.S | 64 ± 1 |
| [C-]#[N+][C@@H](C)[C@@H](O)S | 82 ± 1 |

C=NCC(C)(C)S

| product | barrier (kcal/mol) |
|---|---|
| CC1(C)CNCS1 | 36 ± 1 |
| C=NC.CC(C)=S | 46 ± 1 |
| C=C(C)S.C=NC | 60 ± 1 |
| C=NCC(=C)C.S | 68 ± 1 |
| C=NC=C(C)C.S | 68 ± 1 |
| C=NC(S)C(C)C | 83 ± 1 |
| C=NCC(C)CS | 90 ± 1 |
| C.C=NCC(C)=S | 90 ± 2 |

CC1C(=C(F)F)N1C

| product | barrier (kcal/mol) |
|---|---|
| C/C=C1/N(C)C1(F)F | 38 ± 2 |
| C/N=C1\C(C)C1(F)F | 39 ± 2 |

NN1C(=O)P1F

| product | barrier (kcal/mol) |
|---|---|
| [NH2+]=N/C([O-])=P/F | 12 ± 1 |
| [NH2+]=N/C([O-])=P\F | 20 ± 1 |
| NP(F)N=C=O | 27 ± 2 |

O=C(CF)SN(N=S)C(=O)Br

| product | barrier (kcal/mol) |
|---|---|
| O=C(Br)/N=N/SSC(=O)CF | 17 ± 1 |
| O=C(Br)S/N=N/SC(=O)CF | 20 ± 1 |
| N#[S+].O=C(CF)S/N=C(/[O-])Br | 34 ± 2 |
| O=C(CF)N([S-])[N+](=S)C(=O)Br | 46 ± 1 |

NSC(F)C#CO

| product | barrier (kcal/mol) |
|---|---|
| NSC(O)=C=CF | 37 ± 1 |
| F.NSC=C=C=O | 45 ± 1 |
| NSC=C=C(O)F | 51 ± 1 |
| NSC(F)C=C=O | 61 ± 1 |

CSC1(S)NS1.N#CCC=N

| product | barrier (kcal/mol) |
|---|---|
| CS[C@@]1(S[C@@H](N)CC#N)NS1 | 20 ± 1 |
| CSC1(S)SN1C(=N)CC=N | 50 ± 1 |